Lowest calculated barriers found (electronic energies, gas phase; products apart; ±3 kJ/mol)

{"reactant": "CCC(=O)OC(=O)Cc1ccc(C)cc1", "reactions_kj_mol": [{"product": "CCC(=O)O.Cc1ccc(C=C=O)cc1", "barrier": 192, "reaction_energy": 93}]}


{"reactant": "CC=C=C(OC)C(C)(N)N=O", "reactions_kj_mol": [{"product": "C=O.CCC#CC(C)(N)N=O", "barrier": 230, "reaction_energy": 60, "type": "loss of formaldehyde"}, {"product": "CC(=N)N=O.CCC#COC", "barrier": 253, "reaction_energy": 135}]}


{"reactant": "C[SiH2]CC(F)(F)OC(F)(F)Cl", "reactions_kj_mol": [{"product": "C=C(F)F.C[SiH2]OC(F)(F)Cl", "barrier": 194, "reaction_energy": 8}, {"product": "C=C(F)F.C[SiH2]F.O=C(F)Cl", "barrier": 248, "reaction_energy": -19}, {"product": "C[SiH2]C=C(F)F.OC(F)(F)Cl", "barrier": 253, "reaction_energy": 97}, {"product": "C[SiH2]/C=C(\\F)OC(F)(F)Cl.F", "barrier": 275, "reaction_energy": 101, "type": "loss of hydrogen fluoride"}, {"product": "C[SiH2]C(F)(CF)OC(F)(F)Cl", "barrier": 398, "reaction_energy": 88}]}


{"reactant": "N#CN1CCC(O)O1", "reactions_kj_mol": [{"product": "N#CN(O)CCC=O", "barrier": 183, "reaction_energy": 32}, {"product": "N=C1OC2CCN1O2", "barrier": 243, "reaction_energy": -24}]}